Calculated relative energies of isomers, kcal/mol (gas phase, electronic energies; best shapes found; ±0.5 kcal/mol)

| isomer | energy |
|---|---|
| CC(CN)C(=O)O | 0.0 |
| C=C(CN)C(O)O | 27.1 |
| NC/C(=C\O)CO | 31.0 |
| CC1(C(O)O)CN1 | 34.4 |
| C[C@]1(CN)O[C@@H]1O | 38.9 |
| NC[C@]1(O)C[C@@H]1O | 42.2 |

| isomer | energy |
|---|---|
| CS[C@H]1[C@@H]2CC[C@@]1(C)CC2=O | 0.0 |
| C=C1C(=O)CC(C)(C)C1SC | 10.3 |
| C=C1C(O)=CC(C)(C)C1SC | 20.9 |